Dissociation: 8 computed examples (gas phase, no zero-point energy; products in contact; machine-learned potential, ±0.02 eV)

(barrier, reaction energy; eV)
CNC(Cl)/C(N)=C(\F)C(O)O | C/[NH+]=C/C(N)=C(\F)C(O)O.[Cl-] | 0.58 | 0.13
CCC(=O)NC(N)Cl | CCC(=O)NC=[NH2+].[Cl-] | 0.62 | -0.31
NS[C@@H](CO)[C@@H](N)Cl | NSC(C=[NH2+])CO.[Cl-] | 0.75 | 0.42
CSC(C#N)/C=C/[O-] | CS/C=C/C=O.[C-]#N | 0.95 | 0.26
CCCC[C@@H](C)[C@H](Cl)NC | CCCCC(C)/C=[NH+]/C.[Cl-] | 0.96 | 0.28
C[C@@H](NO)O[C@H](N)S | CC(NO)OC=[NH2+].[SH-] | 1.02 | 0.93
CC(ON)C(N)(N)S | CC(ON)C(N)=[NH2+].[SH-] | 1.06 | 0.26
CCCSC(NC)N[SiH2]C | CCC[S-].CN/C=[NH+]/[SiH2]C | 1.41 | 0.40